Calculated start, saddle point and product (gas phase, no zero-point energy; ±1.9 kJ/mol)

C=[O+]C.CC(=O)O → COC[OH+]C(C)=O (addition)

Reactant (Å):
C 0.389 0.943 -1.088
C 1.519 0.466 -1.930
O -0.771 1.002 -1.371
O 0.808 1.322 0.184
H 2.186 1.303 -2.129
H 2.097 -0.287 -1.397
H 1.136 0.064 -2.860
H 0.126 1.926 0.513
C 0.302 -0.612 1.463
O -0.536 -1.221 0.777
C -1.977 -0.927 0.909
H -0.004 0.079 2.243
H 1.338 -0.887 1.322
H -2.131 -0.315 1.792
H -2.454 -1.895 0.991
H -2.247 -0.413 -0.005

Transition state (Å), 4 kJ/mol above it:
C 0.212 0.911 -1.276
C 1.383 0.267 -1.912
O -0.833 1.250 -1.703
O 0.468 1.193 0.145
H 2.188 0.998 -1.976
H 1.735 -0.576 -1.321
H 1.103 -0.064 -2.906
H -0.239 1.805 0.411
C 0.467 -0.245 1.238
O -0.366 -1.110 0.788
C -1.772 -0.945 1.128
H 0.214 0.325 2.127
H 1.505 -0.497 1.075
H -1.855 -0.526 2.128
H -2.202 -1.937 1.088
H -2.228 -0.300 0.383

Product (Å), at 0 kJ/mol:
C 0.076 0.868 -1.523
C 1.211 0.025 -1.941
O -0.856 1.346 -2.023
O 0.226 1.232 0.001
H 2.147 0.506 -1.666
H 1.140 -0.942 -1.443
H 1.152 -0.108 -3.016
H -0.559 1.756 0.231
C 0.540 0.117 1.051
O -0.201 -0.962 0.829
C -1.520 -0.953 1.415
H 0.360 0.644 1.986
H 1.587 -0.076 0.856
H -1.447 -0.714 2.475
H -1.911 -1.953 1.284
H -2.161 -0.238 0.900

Bond lengths, start to saddle to product (Å; atoms in order): O4-C9 2.37, 1.81, 1.56


O=CCc1ccco1.[Br-] → O=CC/C(Br)=C\C=C/[O-]

Reactant (Å):
C 1.039 -0.716 1.885
C -0.268 -0.885 1.155
O 1.710 -1.632 2.305
C -0.187 -0.305 -0.210
C -0.514 0.913 -0.712
C -0.148 0.883 -2.098
C 0.375 -0.346 -2.327
O 0.368 -1.090 -1.188
H 1.346 0.333 2.021
H -0.530 -1.942 1.120
H -1.009 -0.301 1.711
H -0.946 1.709 -0.127
H -0.262 1.668 -2.824
H 0.773 -0.830 -3.200
Br -1.360 2.172 2.631

Transition state (Å), 246 kJ/mol above it:
C 0.973 -1.024 1.982
C -0.284 -0.828 1.169
O 1.143 -1.970 2.716
C -0.226 0.392 0.319
C -0.767 1.091 -0.711
C -0.450 0.780 -2.065
C 0.523 -0.188 -2.148
O 0.894 -0.771 -1.076
H 1.744 -0.248 1.853
H -0.409 -1.704 0.536
H -1.127 -0.775 1.856
H -1.316 1.990 -0.476
H -0.789 1.382 -2.894
H 1.040 -0.410 -3.088
Br -0.561 1.909 2.171

Product (Å), at +149 kJ/mol:
C 0.876 -0.992 1.757
C -0.454 -0.709 1.107
O 1.008 -1.669 2.757
C -0.618 0.719 0.720
C -0.596 1.261 -0.516
C -0.256 0.624 -1.758
C 0.677 -0.395 -1.960
O 1.379 -1.016 -1.122
H 1.737 -0.536 1.249
H -0.482 -1.290 0.183
H -1.245 -1.037 1.784
H -0.881 2.309 -0.578
H -0.630 1.099 -2.658
H 0.820 -0.638 -3.034
Br -0.947 1.895 2.214

Bond lengths, start to saddle to product (Å; atoms in order): C4-O8 1.37, 2.13, 3.22; C4-Br15 3.95, 2.42, 1.93